Calculated reactions (electronic energies, gas phase; relative to separate molecules; closed-shell steps only)

reaction, barrier (kJ/mol)
C=C(Cl)CC(C)[SiH3] >> C=C(C)Cl.C=C[SiH3]  235 ± 2
C=C(Cl)CC(C)[SiH3] >> C[C@@H]1C[C@@H](Cl)C[SiH2]1  248 ± 2
C=C(Cl)CC(C)[SiH3] >> C=C(C)Cl.CC=[SiH2]  263 ± 2
C=C(Cl)CC(C)[SiH3] >> C=CCC(C)[SiH2]Cl  283 ± 2
C=C(Cl)CC(C)[SiH3] >> C#CCC(C)[SiH3].Cl  290 ± 2
C=C(Cl)CC(C)[SiH3] >> C=C=CC(C)[SiH3].Cl  293 ± 2
C=C(Cl)CC(C)[SiH3] >> CC1CC(Cl)=C[SiH2]1.[H][H]  322 ± 2
CC(N)=C=C1CC1 >> CC(=N)C=C1CC1  203 ± 2
CC(N)=C=C1CC1 >> C=C(N)C#CCC  232 ± 2
CC(N)=C=C1CC1 >> C=CC=C=C(C)N  249 ± 2
C[SiH](C)CC/C(C#N)=C/O >> C[SiH](C)CCC(=C=N)C=O  185 ± 3
C[SiH](C)CC/C(C#N)=C/O >> [C-]#[N+]/C(=C\O)CC[SiH](C)C  240 ± 3
C[SiH](C)CC/C(C#N)=C/O >> C[Si]1(C)CCC1(C#N)CO  281 ± 3
C[SiH](C)CC/C(C#N)=C/O >> C[SiH](C)CCC(C#N)C=O  282 ± 3
C[SiH](C)CC/C(C#N)=C/O >> C[SiH](C)C1C/C(=C/O)[C]N1  381 ± 3
C[C@@H]1C[C@@]1(C)CO >> C=C(C)C(C)CO  292 ± 8
C[C@@H]1C[C@@]1(C)CO >> CCCC(C)C=O  306 ± 1
C[C@@H]1C[C@@]1(C)CO >> CCC/C(C)=C/O  312 ± 8
C[C@@H]1C[C@@]1(C)CO >> C=CC(C)(C)CO  331 ± 8
CSSC(=N)O.OC1=NNCO1 >> CSSC(=N)O.O=C1NNCO1  16 ± 4
C/N=C(/CC(C)(C)Cl)ON >> C=C(C)C/C(=N/C)ON.Cl  230 ± 3
C/N=C(/CC(C)(C)Cl)ON >> CN/C(=C/C(C)(C)Cl)ON  256 ± 3
C=CCC1C=C1C=O >> C=C/C=C/C=C=CO  145 ± 1
C=CCC1C=C1C=O >> C1=C2[C@@H]3[C@H](CO1)C[C@H]23  191 ± 1
C=CCC1C=C1C=O >> C[C@@H]1C[C@@H]2C(=C=O)[C@H]12  199 ± 1
COOC(=S)S.SC1CONS1 >> COOC(S)(S)SC1CONS1  142 ± 4